Partners for O=Cc1cccs1: lowest computed barriers found (gas phase, electronic energies; relative to the pair in contact; products in contact; ±2 kJ/mol)

hydroxide: O.O=Cc1[c-]ccs1, barrier 11 kJ/mol, ΔE -14 kJ/mol
methanethiolate: CSC1C=C/C(=C/[O-])S1, barrier 31 kJ/mol, ΔE -1 kJ/mol
acetaldehyde enolate: O=CCC1C=C/C(=C/[O-])S1, barrier 52 kJ/mol, ΔE -33 kJ/mol
chloride: O=C/C([S-])=C/C=C/Cl, barrier 216 kJ/mol, ΔE 125 kJ/mol
bromide: O=C/C([S-])=C/C=C/Br, barrier 230 kJ/mol, ΔE 149 kJ/mol